Calculated reaction path (gas phase, no zero-point energy; ±0.7 kcal/mol)

CC1=CC[C@@](C)(O)[C@]2(F)NN12 → CC1=N[C@](N)(F)[C@](C)(O)C=C1

Reactant (Å):
C -1.703 -0.159 2.628
C -0.843 0.039 1.426
C 0.235 0.820 1.368
C 1.032 1.019 0.117
C 0.939 -0.163 -0.836
C 1.388 0.218 -2.237
O 1.769 -1.180 -0.291
C -0.476 -0.692 -0.853
F -0.547 -1.836 -1.600
N -1.577 0.195 -0.930
N -1.294 -0.723 0.293
H -1.731 -1.212 2.908
H -1.331 0.423 3.468
H -2.727 0.148 2.412
H 0.532 1.361 2.257
H 0.692 1.920 -0.395
H 2.088 1.154 0.349
H 0.720 0.964 -2.664
H 2.394 0.630 -2.184
H 1.401 -0.654 -2.888
H 1.655 -1.973 -0.823
H -2.334 -0.298 -1.400

Transition state (Å), 29 kcal/mol above it:
C -1.484 -0.497 2.710
C -0.774 -0.186 1.424
C 0.285 0.756 1.375
C 0.809 1.057 0.092
C 0.890 -0.168 -0.815
C 1.522 0.152 -2.153
O 1.591 -1.203 -0.152
C -0.603 -0.476 -0.935
F -0.791 -1.606 -1.704
N -1.203 0.688 -1.500
N -1.262 -0.693 0.321
H -1.379 -1.555 2.942
H -1.074 0.080 3.535
H -2.546 -0.282 2.613
H 0.494 1.372 2.239
H -0.187 1.489 -0.499
H 1.630 1.765 0.038
H 1.001 0.971 -2.643
H 2.565 0.423 -1.994
H 1.482 -0.721 -2.804
H 1.513 -1.993 -0.694
H -2.199 0.627 -1.274

Product (Å), at -34 kcal/mol:
C -1.489 -0.357 2.748
C -0.782 -0.139 1.440
C 0.323 0.837 1.385
C 1.159 0.833 0.345
C 0.968 -0.177 -0.756
C 1.516 0.320 -2.083
O 1.679 -1.335 -0.332
C -0.528 -0.527 -0.845
F -0.610 -1.708 -1.566
N -1.265 0.454 -1.586
N -1.166 -0.812 0.422
H -1.423 -1.406 3.027
H -1.057 0.246 3.543
H -2.543 -0.106 2.648
H 0.461 1.510 2.221
H -1.085 1.374 -1.204
H 2.019 1.488 0.295
H 1.055 1.257 -2.387
H 2.589 0.464 -1.974
H 1.332 -0.416 -2.864
H 1.381 -2.063 -0.886
H -2.253 0.261 -1.467

Bond lengths, start to saddle to product (Å; atoms in order): C4–H16 1.09, 1.24, 2.78; N10–N11 1.55, 2.29, 2.38; N10–H16 2.90, 1.63, 1.01


CNC(=N)N(S)CN → CN/C(N)=[N+](/[S-])CN ([1,4] hydrogen shift)

Reactant (Å):
C 1.701 -1.941 -0.937
N 0.848 -0.778 -0.752
C 0.392 -0.547 0.533
N 0.803 -1.275 1.495
N -0.475 0.567 0.645
S -1.440 0.683 2.016
C -0.912 1.345 -0.536
N -1.192 2.725 -0.280
H 1.225 -2.863 -0.602
H 2.611 -1.811 -0.362
H 1.950 -2.012 -1.993
H 0.149 -0.671 -1.468
H 0.447 -0.932 2.380
H -2.360 -0.264 1.735
H -1.809 0.890 -0.966
H -0.103 1.294 -1.258
H -0.375 3.191 0.092
H -1.936 2.823 0.397

Transition state (Å), 23 kcal/mol above it:
C 1.462 -2.084 -0.883
N 0.695 -0.859 -0.736
C 0.201 -0.490 0.463
N 0.276 -1.330 1.504
N -0.503 0.661 0.561
S -1.514 0.730 1.968
C -0.879 1.480 -0.600
N -1.178 2.846 -0.295
H 0.855 -2.963 -0.681
H 2.297 -2.082 -0.190
H 1.841 -2.122 -1.901
H 0.317 -0.447 -1.568
H 0.735 -0.902 2.303
H -0.922 -0.692 2.064
H -1.754 1.033 -1.079
H -0.038 1.464 -1.293
H -0.396 3.285 0.172
H -1.970 2.896 0.333

Product (Å), at -5 kcal/mol:
C 1.828 -1.587 -0.569
N 0.912 -0.463 -0.484
C -0.068 -0.434 0.467
N 0.070 -1.228 1.545
N -1.130 0.332 0.383
S -2.229 0.502 1.734
C -1.378 1.235 -0.747
N -0.986 2.598 -0.520
H 1.310 -2.547 -0.569
H 2.543 -1.568 0.253
H 2.394 -1.491 -1.491
H 0.682 -0.024 -1.354
H 0.982 -1.558 1.795
H -0.599 -0.995 2.279
H -2.450 1.201 -0.913
H -0.889 0.859 -1.647
H 0.005 2.658 -0.325
H -1.471 2.932 0.307

Changing bonds at start, saddle and product (Å; atoms numbered as listed): S6–H14 1.35, 1.54, 2.28; N4–H14 3.33, 1.47, 1.02